Reactions found by calculation (electronic energies, gas phase; relative to separate molecules; from a machine-learned potential, ±3 kJ/mol)

CO[CH:4]=[CH2:3].CS/[CH:1]=C/[OH:2]>>CO[C@@H:4]([C@H:1](C=[O:2])SC)[CH3:3]
broken O2–H5; formed C1–C4, H5–C3
barrier 109 kJ/mol, reaction energy -132 kJ/mol

CO[CH:3]=[CH2:2].CS/C=C/[OH:1]>>CO[CH:3]([O:1]/C=C/SC)[CH3:2]
broken O1–H4; formed O1–C3, H4–C2
barrier 153 kJ/mol, reaction energy -84 kJ/mol

CO[CH:3]=[CH2:2].CS/C=C/[OH:1]>>CO[CH2:3][CH2:2][O:1]/C=C/SC
broken O1–H4; formed O1–C2, H4–C3
barrier 253 kJ/mol, reaction energy -46 kJ/mol